Computed reactions and barriers (gas phase, no zero-point energy; products apart; closed-shell steps only; from a machine-learned potential)

reactant: C[C@H](S)[C@@H]([NH:1]C)[SH:2]
product: C[C@H](S)[C@@H]([NH2+:1]C)[S-:2]
bonds: broken S2–H3; formed N1–H3
reaction energy: +53 ± 2 kJ/mol
barrier: 110 ± 2 kJ/mol

reactant: C[C@H](S)[C@@H:2]([NH:1]C)[SH:3]
product: CC(S)/[CH:2]=[N:1]/C.[SH2:3]
bonds: broken N1–H4, C2–S3; formed S3–H4
reaction energy: +56 ± 2 kJ/mol
barrier: 136 ± 2 kJ/mol

reactant: CN[C@@H](S)[C@H:1]([CH3:2])[SH:3]
product: CNC(S)[CH:1]=[CH2:2].[SH2:3]
bonds: broken C1–S3, C2–H4; formed S3–H4
reaction energy: +98 ± 2 kJ/mol
barrier: 282 ± 2 kJ/mol

---

reactant: C=C(OC)O[CH:1]1C(C)=N[S:2]1
product: C=C(OC)O/[CH:1]=C(\C)N=[S:2]
bonds: broken C1–S2
reaction energy: +46 ± 9 kJ/mol
barrier: 99 ± 3 kJ/mol

reactant: COC(=[CH2:1])[O:2][CH:3]1[S:4]N=[C:5]1C
product: COC([CH2:1][S:4]12=N[C:5]1(C)[CH:3]=2)=[O:2]
bonds: broken O2–C3; formed C1–S4, S4–C5
reaction energy: +16 ± 3 kJ/mol
barrier: 144 ± 3 kJ/mol

---

reactant: S=[C:2]([CH2:1]c1ccc(Cl)c[cH:4]1)[NH2:3]
product: ClC1=C[CH2:4]C(=[CH2:1])C=C1.S=[C:2]=[NH:3]
bonds: broken C1–C2, N3–H5; formed C4–H5
reaction energy: +202 ± 3 kJ/mol
barrier: 297 ± 3 kJ/mol

reactant: Clc1cc[c:4]([CH2:1]C(=[S:2])[NH2:3])cc1
product: C1(=[NH:3])[CH2:1][S:2]1.Clc1cc[cH:4]cc1
bonds: broken C1–C4, N3–H5; formed C1–S2, C4–H5
reaction energy: +181 ± 3 kJ/mol
barrier: 317 ± 9 kJ/mol

reactant: S=C([CH2:1]c1ccc(Cl)cc1)[NH2:2]
product: [S-]/C(=[CH:1]/c1ccc(Cl)cc1)[NH3+:2]
bonds: broken C1–H3; formed N2–H3
reaction energy: +145 ± 3 kJ/mol
barrier: 328 ± 3 kJ/mol

reactant: Clc1cc[c:3](CC(=[S:1])[NH2:2])[cH:4]c1
product: ClC1=C[C@H:4]2[S:1]C(=[NH:2])C[C@@H:3]2C=C1
bonds: broken N2–H5; formed S1–C4, C3–H5
reaction energy: +120 ± 3 kJ/mol
barrier: 343 ± 9 kJ/mol

reactant: S=[C:2]([CH2:1]c1ccc(Cl)cc1)[NH2:3]
product: Clc1ccc([CH3:1])cc1.S=[C:2]=[NH:3]
bonds: broken C1–C2, N3–H4; formed C1–H4
reaction energy: +68 ± 3 kJ/mol
barrier: 379 ± 3 kJ/mol

reactant: Cl[c:3]1ccc(CC(=[S:1])[NH2:2])c[cH:4]1
product: Cl[C:3]12C=CC(=C[CH2:4]1)CC(=[NH:2])[S:1]2
bonds: broken N2–H5; formed S1–C3, C4–H5
reaction energy: +236 ± 3 kJ/mol
barrier: 475 ± 4 kJ/mol

---

reactant: C=NC(C)(C)C([NH2:1])=[O:2]
product: C=NC(C)(C)C(=[NH:1])[OH:2]
bonds: broken N1–H3; formed O2–H3
reaction energy: +58 ± 2 kJ/mol
barrier: 200 ± 2 kJ/mol

reactant: C[C:2](C)(N=[CH2:1])[C:3](=O)[NH2:4]
product: C[C:2](C)=N[CH3:1].O=[C:3]=[NH:4]
bonds: broken C2–C3, N4–H5; formed C1–H5
reaction energy: +62 ± 2 kJ/mol
barrier: 270 ± 2 kJ/mol

reactant: C=NC(C)([CH3:1])[C:2](N)=[O:3]
product: C=N[C@@]1(C)[CH2:1][C@:2]1(N)[OH:3]
bonds: broken C1–H4; formed C1–C2, O3–H4
reaction energy: +149 ± 2 kJ/mol
barrier: 314 ± 2 kJ/mol

reactant: C=N[C:1](C)(C)[C:2](=O)[NH2:3]
product: C=N[CH:1](C)C.O=[C:2]=[NH:3]
bonds: broken C1–C2, N3–H4; formed C1–H4
reaction energy: +75 ± 2 kJ/mol
barrier: 376 ± 2 kJ/mol

---

reactant: CC[C@@H]1[C@@]2(C)CO[NH:3][C@H:2]2[NH:1]1
product: CC[C@H]([C@@]1(C)CO[N:3]=[CH:2]1)[NH2:1]
bonds: broken N1–C2, N3–H4; formed N1–H4
reaction energy: -57 ± 3 kJ/mol
barrier: 235 ± 3 kJ/mol

reactant: CC[C@@H]1[C@@]2(C)CO[NH:3][C@H:2]2[NH:1]1
product: CC[C@@H]1[C@@](C)(CO[NH2:3])[CH:2]=[N:1]1
bonds: broken N1–H4, C2–N3; formed N3–H4
reaction energy: +69 ± 3 kJ/mol
barrier: 271 ± 3 kJ/mol

reactant: C[C@]12CON[C@H]1[NH:3][C@@H:2]2[CH2:1]C
product: C[C@]1(/[CH:2]=[CH:1]/C)CON[C@H]1[NH2:3]
bonds: broken C1–H4, C2–N3; formed N3–H4
reaction energy: -12 ± 3 kJ/mol
barrier: 304 ± 3 kJ/mol

---

reactant: CCO[C:1]1(C)C=C[CH2:2]1
product: CCO/[C:1](C)=C/C=[CH2:2]
bonds: broken C1–C2
reaction energy: -63 ± 1 kJ/mol
barrier: 132 ± 1 kJ/mol

reactant: C[CH2:1][O:2][C:3]1(C)C=[CH:4]C1
product: C[C:3]1=C[CH2:4]C1.C[CH:1]=[O:2]
bonds: broken C1–H5, O2–C3; formed C4–H5
reaction energy: +20 ± 1 kJ/mol
barrier: 201 ± 2 kJ/mol

reactant: CC[O:1][C:2]1([CH3:3])C=CC1
product: C1=C[C:2](=[CH2:3])C1.CC[OH:1]
bonds: broken O1–C2, C3–H4; formed O1–H4
reaction energy: +79 ± 1 kJ/mol
barrier: 293 ± 1 kJ/mol

---

reactant: CC(=O)CC(=[S:1])[NH2:2]
product: CC(=O)CC([SH:1])=[NH:2]
bonds: broken N2–H3; formed S1–H3
reaction energy: +50 ± 2 kJ/mol
barrier: 170 ± 2 kJ/mol

reactant: C[C:3](CC(=[S:1])[NH2:2])=[O:4]
product: C[C:3]1([OH:4])CC(=[NH:2])[S:1]1
bonds: broken N2–H5; formed S1–C3, O4–H5
reaction energy: +71 ± 2 kJ/mol
barrier: 190 ± 2 kJ/mol

reactant: CC([CH2:1][C:2](=S)[NH2:3])=[O:4]
product: CC(=[CH2:1])[OH:4].S=[C:2]=[NH:3]
bonds: broken C1–C2, N3–H5; formed O4–H5
reaction energy: +118 ± 2 kJ/mol
barrier: 191 ± 2 kJ/mol

reactant: CC(=O)[CH2:1]C(N)=[S:2]
product: CC(=O)/[CH:1]=C(\N)[SH:2]
bonds: broken C1–H3; formed S2–H3
reaction energy: +29 ± 2 kJ/mol
barrier: 198 ± 2 kJ/mol

reactant: N[C:1](CC([CH3:3])=[O:4])=[S:2]
product: N[C:1]1([SH:2])CC(=[CH2:3])[O:4]1
bonds: broken C3–H5; formed C1–O4, S2–H5
reaction energy: +147 ± 2 kJ/mol
barrier: 243 ± 2 kJ/mol

---

reactant: C[N:1](/C(C#N)=[CH:3]/O)[Cl:2]
product: C/[N:1]=C(\C#N)[CH:3](O)[Cl:2]
bonds: broken N1–Cl2; formed Cl2–C3
reaction energy: -125 ± 2 kJ/mol
barrier: 121 ± 9 kJ/mol

reactant: C[N:1](/C(C#N)=[CH:3]/O)[Cl:2]
product: C/[N:1]=C(/C#N)[CH:3](O)[Cl:2]
bonds: broken N1–Cl2; formed Cl2–C3
reaction energy: -99 ± 2 kJ/mol
barrier: 133 ± 9 kJ/mol

reactant: CN(Cl)/C(C#[N:1])=C/[OH:2]
product: CN(Cl)C(=C=[NH:1])C=[O:2]
bonds: broken O2–H3; formed N1–H3
reaction energy: +69 ± 2 kJ/mol
barrier: 177 ± 3 kJ/mol

---

reactant: C[BH:1]C[C:2]1=[C:3](O)C(Br)CN1
product: C[B:1]1C[C@:2]12NC[C@H](Br)[C@H:3]2O
bonds: broken B1–H4; formed B1–C2, C3–H4
reaction energy: +82 ± 3 kJ/mol
barrier: 166 ± 3 kJ/mol

reactant: C[BH:1][CH2:2]C1=C([OH:3])C(Br)CN1
product: C[BH:1][O:3]C1=C([CH3:2])NCC1Br
bonds: broken B1–C2, O3–H4; formed B1–O3, C2–H4
reaction energy: -135 ± 3 kJ/mol
barrier: 209 ± 3 kJ/mol

reactant: C[BH:1][CH2:2][C:3]1=C([OH:4])C(Br)CN1
product: C[BH:1][C@@:3]1([CH3:2])NC[C@H](Br)C1=[O:4]
bonds: broken B1–C2, O4–H5; formed B1–C3, C2–H5
reaction energy: -18 ± 3 kJ/mol
barrier: 231 ± 3 kJ/mol

reactant: C[BH:1][CH2:2]C1=[C:3]([OH:4])C(Br)CN1
product: C[BH:1][O:4][C@@H:3]1C(=[CH2:2])NC[C@@H]1Br
bonds: broken B1–C2, O4–H5; formed B1–O4, C3–H5
reaction energy: -119 ± 3 kJ/mol
barrier: 267 ± 4 kJ/mol

reactant: CBCC1=[C:1]([OH:2])[CH:3](Br)CN1
product: CBCC(NC[CH2:3]Br)=[C:1]=[O:2]
bonds: broken C1–C3, O2–H4; formed C3–H4
reaction energy: +86 ± 3 kJ/mol
barrier: 392 ± 3 kJ/mol

---

reactant: C#C[CH:1]([OH:2])[CH:3]=C=[CH:4]O
product: C#C[CH:1]=[O:2].O[CH2:4]C#[CH:3]
bonds: broken C1–C3, O2–H5; formed C4–H5
reaction energy: +83 ± 1 kJ/mol
barrier: 194 ± 1 kJ/mol

reactant: C#CC(O)C=[C:1]=C[OH:2]
product: C#CC(O)/C=[CH:1]/C=[O:2]
bonds: broken O2–H3; formed C1–H3
reaction energy: -103 ± 1 kJ/mol
barrier: 204 ± 1 kJ/mol

reactant: OC=C=CC([C:2]#[CH:1])[OH:3]
product: OC=C=CC1[C:2](=[CH2:1])[O:3]1
bonds: broken O3–H4; formed C1–H4, C2–O3
reaction energy: +1 ± 1 kJ/mol
barrier: 333 ± 1 kJ/mol

---

reactant: CCC(C[OH:1])[N:2]=[C:3](C)C
product: CCC1C[O:1][C:3](C)(C)[NH:2]1
bonds: broken O1–H4; formed O1–C3, N2–H4
reaction energy: -29 ± 3 kJ/mol
barrier: 205 ± 3 kJ/mol

reactant: CC[CH:1](N=[C:4](C)C)[CH2:2][OH:3]
product: CC/[CH:1]=N/[CH:4](C)C.[CH2:2]=[O:3]
bonds: broken C1–C2, O3–H5; formed C4–H5
reaction energy: +92 ± 3 kJ/mol
barrier: 229 ± 3 kJ/mol

reactant: CC[CH:1](N=C(C)C)[CH2:2][OH:3]
product: CC[C:1](N=C(C)C)=[CH2:2].[OH2:3]
bonds: broken C1–H4, C2–O3; formed O3–H4
reaction energy: +38 ± 3 kJ/mol
barrier: 312 ± 3 kJ/mol

reactant: CC(C)=N[CH:2]([CH2:1]C)[CH2:3]O
product: CC(C)=N/[CH:2]=[CH:1]/C.O[CH3:3]
bonds: broken C1–H4, C2–C3; formed C3–H4
reaction energy: +104 ± 3 kJ/mol
barrier: 338 ± 9 kJ/mol

---

reactant: CC1=NC(C)C2=C(C1)S[NH:1][O:2]2
product: CC1=NC(C)C([O-:2])=C([S+]=[NH:1])C1
bonds: broken N1–O2
reaction energy: -97 ± 3 kJ/mol
barrier: 62 ± 3 kJ/mol

reactant: CC1=NC(C)[C:1]2=C(C1)S[NH:2]O2
product: CC1=N[C@@H](C)[C@@H:1]2O[N:2]=S=C2C1
bonds: broken N2–H3; formed C1–H3
reaction energy: +93 ± 3 kJ/mol
barrier: 241 ± 3 kJ/mol

reactant: CC1=N[CH:1]([CH3:2])C2=C(SNO2)[CH2:3]1
product: Cc1n[cH:1]c2c([cH:3]1)SNO2.[CH4:2]
bonds: broken C1–C2, C3–H4; formed C2–H4
reaction energy: -26 ± 3 kJ/mol
barrier: 293 ± 3 kJ/mol

reactant: CC1[N:2]=C([CH3:1])C[C:4]2=[C:3]1ONS2
product: C[C@H]1[N:2]2C(=[CH2:1])C[C@@H:4]3SNO[C@@:3]123
bonds: broken C1–H5; formed N2–C3, C4–H5
reaction energy: +152 ± 3 kJ/mol
barrier: 374 ± 3 kJ/mol